Substituent effects on [R]C=CC=O with water (addition), computed (gas phase, no zero-point energy; relative to separate molecules; lowest routes found; machine-learned potential, ±1.5 kJ/mol)

R = methoxy: CO/C=C/C=O.O → CO/C=C/C(O)O

| R | barrier (kJ/mol) | reaction energy (kJ/mol) |
|---|---|---|
| 2-oxopropyl | 166 | -24 |
| 2-furyl | 166 | -25 |
| tert-butyl | 167 | -23 |
| acetoxy | 169 | -24 |
| cyanomethyl | 177 | -34 |
| methoxy | 183 | -17 |